Computed reactions, easiest found (electronic energies, gas phase; relative to separate molecules; products apart, ions in contact; closed-shell steps only)

{"reactant": "C/C(CCF)=C(\\F)CON", "reactions_kj_mol": [{"product": "C=C(F)C(C)CCF.N=O", "barrier": 203, "reaction_energy": 96, "error": 3}, {"product": "C=C/C(C)=C(/F)CON.F", "barrier": 260, "reaction_energy": 39, "error": 3, "type": "loss of hydrogen fluoride"}, {"product": "C/C(CCF)=C(\\F)C=O.N", "barrier": 285, "reaction_energy": -146, "error": 3, "type": "loss of ammonia"}, {"product": "CC(=C=CON)CCF.F", "barrier": 314, "reaction_energy": 104, "error": 3, "type": "loss of hydrogen fluoride"}]}

* * *

{"reactant": "C[C@@H](F)[C@]1(C)C(=O)C[C@@H]1C", "reactions_kj_mol": [{"product": "C=CC/C(O)=C(\\C)C(C)F", "barrier": 232, "reaction_energy": 46, "error": 3}, {"product": "C/C=C(/C)C(C)F.C=C=O", "barrier": 239, "reaction_energy": 110, "error": 3, "type": "retro-[2+2] cycloaddition"}, {"product": "C=CC.CC(=C=O)C(C)F", "barrier": 252, "reaction_energy": 119, "error": 3, "type": "retro-[2+2] cycloaddition"}, {"product": "CCCC(=O)/C(C)=C(\\C)F", "barrier": 260, "reaction_energy": -15, "error": 9}, {"product": "C=C([C@@H](C)F)[C@@H](C)CC=O", "barrier": 326, "reaction_energy": 24, "error": 3}, {"product": "C/C(F)=C(/C)C(C)CC=O", "barrier": 331, "reaction_energy": 14, "error": 3}, {"product": "C[C@@H](F)[C@@]1(C)[C@@H](C)[C@@H]1C=O", "barrier": 357, "reaction_energy": 35, "error": 3}]}

* * *

{"reactant": "CCC(C)(C)CCC(N)=S", "reactions_kj_mol": [{"product": "CCC(C)(C)CCC(=N)S", "barrier": 164, "reaction_energy": 46, "error": 3, "type": "[1,3] hydrogen shift"}, {"product": "CCC(C)(C)C/C=C(/[NH3+])[S-]", "barrier": 320, "reaction_energy": 146, "error": 3, "type": "[1,3] hydrogen shift"}, {"product": "CCC(C)(C)C/C=C(\\[NH3+])[S-]", "barrier": 332, "reaction_energy": 158, "error": 3, "type": "[1,3] hydrogen shift"}, {"product": "CCC(C)(C)CC.N=C=S", "barrier": 377, "reaction_energy": 70, "error": 3}]}

* * *

{"reactant": "FC1=CNCOB1S", "reactions_kj_mol": [{"product": "C=N/C=C(/F)B(O)S", "barrier": 207, "reaction_energy": 18, "error": 2}, {"product": "F.SB1C#CNCO1", "barrier": 360, "reaction_energy": 241, "error": 2, "type": "loss of hydrogen fluoride"}]}

* * *

{"reactant": "C/C=C(/Cl)Br.FC1=CC1(F)Cl", "reactions_kj_mol": [{"product": "C=C[C@@](Cl)(Br)[C@@H]1[C@@H](F)[C@@]1(F)Cl", "barrier": 141, "reaction_energy": -162, "error": 3, "type": "addition"}, {"product": "C[C@@H]([C@H]1C(F)=C1Cl)[C@](F)(Cl)Br", "barrier": 242, "reaction_energy": -81, "error": 3}]}

* * *

{"reactant": "C[C@@H]1C[C@@H]1C=[N+](C)C", "reactions_kj_mol": [{"product": "C=[N+](C)/C=C/CCC", "barrier": 267, "reaction_energy": 23, "error": 3}, {"product": "C=CC(C)C=[N+](C)C", "barrier": 358, "reaction_energy": 4, "error": 3}, {"product": "C.C[N+]#C[C@H]1C[C@H]1C", "barrier": 371, "reaction_energy": 89, "error": 2, "type": "loss of methane"}, {"product": "C=CCC(C)/C=[NH+]/C", "barrier": 371, "reaction_energy": -14, "error": 2}, {"product": "C[C@@H]1[C@@H]2C[C@@H]2[N+]1(C)C", "barrier": 458, "reaction_energy": 68, "error": 9}]}

* * *

{"reactant": "OC1CNSC1", "reactions_kj_mol": [{"product": "C=CO.C=[NH+][S-]", "barrier": 211, "reaction_energy": 174, "error": 2, "type": "retro-[3+2] cycloaddition"}, {"product": "C1=CSNC1.O", "barrier": 294, "reaction_energy": 55, "error": 2, "type": "loss of water"}, {"product": "C1=CNSC1.O", "barrier": 311, "reaction_energy": 55, "error": 2, "type": "loss of water"}, {"product": "CSNCC=O", "barrier": 365, "reaction_energy": 44, "error": 2}, {"product": "O=C1CNSC1.[H][H]", "barrier": 386, "reaction_energy": 113, "error": 2, "type": "loss of hydrogen"}, {"product": "OC1CCSN1", "barrier": 417, "reaction_energy": -18, "error": 2}]}

* * *

{"reactant": "CPC(O)(C#N)N(C)C", "reactions_kj_mol": [{"product": "CNC.CPC(=O)C#N", "barrier": 145, "reaction_energy": 64, "error": 3, "type": "loss of dimethylamine"}, {"product": "C/P=C(/C#N)N(C)C.O", "barrier": 234, "reaction_energy": 37, "error": 3, "type": "loss of water"}, {"product": "C=P.CN(C)C(O)=C=N", "barrier": 253, "reaction_energy": 239, "error": 3}]}